Computed reactions, easiest found (gas phase, no zero-point energy; products apart; machine-learned potential, ±0.5 kcal/mol)

Start: C=CC(=O)C(=O)S
  C=CC1(O)SC1=O   ΔE = 17 kcal/mol, activation energy 25 kcal/mol
  C=CC(=O)C(O)=S   ΔE = 1 kcal/mol, activation energy 36 kcal/mol
  CC=C=O.O=C=S   ΔE = -6 kcal/mol, activation energy 50 kcal/mol